Computed reactions, easiest found (electronic energies, gas phase; products apart; closed-shell steps only)

From C[C@]1(F)C[C@@]1(C)S
→ CC(=S)C(C)(C)F: reaction energy -70 ± 2 kJ/mol   activation energy 248 ± 2 kJ/mol
From O=NC#CCCCO
→ [O-][N+]#CC1CCCO1: reaction energy -156 ± 2 kJ/mol   activation energy 143 ± 2 kJ/mol
→ O=N/C=C1\CCCO1: reaction energy -183 ± 2 kJ/mol   activation energy 188 ± 2 kJ/mol
→ C=C=CN=O.C=CO: reaction energy 46 ± 2 kJ/mol   activation energy 196 ± 2 kJ/mol
→ C=O.CCC#CN=O: reaction energy 76 ± 2 kJ/mol   activation energy 397 ± 2 kJ/mol  (loss of formaldehyde)
From C=CC(C)(C)N1CC1=S
→ CC(C)=CCSC1=NC1: reaction energy 1 ± 3 kJ/mol   activation energy 123 ± 3 kJ/mol  ([3,3] sigmatropic shift)
→ C=CC(=C)C.SC1=NC1: reaction energy 103 ± 3 kJ/mol   activation energy 188 ± 3 kJ/mol
→ CC=C(C)C.S=C1C=N1: reaction energy 109 ± 3 kJ/mol   activation energy 193 ± 3 kJ/mol
→ C=C=C(C)C.SC1=NC1: reaction energy 158 ± 3 kJ/mol   activation energy 243 ± 3 kJ/mol
→ C=CC(C)(C)/N=C/C=S: reaction energy -56 ± 3 kJ/mol   activation energy 281 ± 3 kJ/mol
From C=C1CSCC(S)C1(C)C
→ CC(C)=C(C)CSCC=S: reaction energy 74 ± 3 kJ/mol   activation energy 155 ± 3 kJ/mol
→ C=C(C)C(C)(C)C(S)C=S: reaction energy 78 ± 3 kJ/mol   activation energy 242 ± 3 kJ/mol
→ C=C1CSC=CC1(C)C.S: reaction energy 77 ± 3 kJ/mol   activation energy 287 ± 3 kJ/mol  (loss of hydrogen sulfide)
→ C=C1CSC(CS)C1(C)C: reaction energy 6 ± 3 kJ/mol   activation energy 292 ± 3 kJ/mol
→ C=C(CSCC=S)C(C)C: reaction energy 84 ± 3 kJ/mol   activation energy 328 ± 3 kJ/mol
→ C=C(C=S)C(C)(C)C(C)S: reaction energy 75 ± 3 kJ/mol   activation energy 337 ± 9 kJ/mol
→ CC1(C)[C@@H]2CSC[C@@H]1SC2: reaction energy 237 ± 3 kJ/mol   activation energy 351 ± 3 kJ/mol